Calculated reaction energies (electronic energies, gas phase; reactants and products apart; closed-shell steps only; ±0.7 kcal/mol)

CCCCN(CC)[CH:1]([CH3:2])[NH2:3] → CCCCN(CC)[CH:1]=[CH2:2].[NH3:3] (loss of ammonia): broken C1–N3, C2–H4; formed N3–H4; ΔE 12 kcal/mol

SCC(SN=[NH:1])[PH2:2] → SCC1S[N-][NH2+:1][PH:2]1 (rearrangement): broken P2–H3; formed N1–P2, N1–H3; ΔE 13 kcal/mol

N=[N:1][S:2][CH:3](CS)[PH2:4] → N=[N:1][PH2:4].SC[CH:3]=[S:2] (fragmentation): broken N1–S2, C3–P4; formed N1–P4; ΔE 19 kcal/mol

N=NS[CH:1](P)[CH2:2][SH:3] → N=NS[CH2:1]P.[CH2:2]=[S:3] (fragmentation): broken C1–C2, S3–H4; formed C1–H4; ΔE 26 kcal/mol

CC1=C[C@@H:1]2C(=O)[C@:2]12C → CC1=[C:2](C)C(=O)[CH:1]=C1 (ring opening): broken C1–C2; ΔE -52 kcal/mol

CC1=C[C@@H:1]2[C:2](=O)[C@:3]12C → CC1=C[CH:1]=[C:3]1C.[O+]#[C-:2] (retro-[2+1] cycloaddition): broken C1–C2, C2–C3; ΔE 13 kcal/mol

CC1=[CH:1][C@@H:2]2[C:3](=O)[C@:4]12C → CC1=[CH:1][C:3](=O)[CH:2]=[C:4]1C (rearrangement): broken C1–C2, C3–C4; formed C1–C3; ΔE -53 kcal/mol

CC1[C:2](C)=[C:3]1P.CPCC[SH:1] → CPCC[S:1][C@@:2]1(C)[C@H](C)[C@@H:3]1P (addition): broken S1–H4; formed S1–C2, H4–C3; ΔE -42 kcal/mol

CC1[C:2](C)=[C:3]1P.CPCC[SH:1] → CPCC[S:1][C@:2]1(C)[C@H](C)[C@H:3]1P (addition): broken S1–H4; formed S1–C2, H4–C3; ΔE -42 kcal/mol

CN(C)O[C:1]#C[CH:2](N)[CH2:3][OH:4] → CN(C)O[CH:1]=C=[CH:2]N.[CH2:3]=[O:4] (loss of formaldehyde): broken C2–C3, O4–H5; formed C1–H5; ΔE 16 kcal/mol

CN(C)O[C:1]#[C:2]C(N)[CH2:3][OH:4] → CN(C)O/[C:1](=[C:2]1\C(N)[CH2:3]1)[OH:4] (rearrangement): broken C3–O4; formed C1–O4, C2–C3; ΔE -11 kcal/mol

CN(C)O[C:1]#[C:2]C(N)C[OH:3] → CN(C)O[C:1]1=[CH:2]C(N)C[O:3]1 (rearrangement): broken O3–H4; formed C1–O3, C2–H4; ΔE -37 kcal/mol

C=C1[C@@H](C)[C@@H](C)C[C@@:1]1([CH3:2])[Br:3] → C=C1[C@@H](C)[C@@H](C)C[C:1]1=[CH2:2].[BrH:3] (loss of hydrogen bromide): broken C1–Br3, C2–H4; formed Br3–H4; ΔE 20 kcal/mol